Easiest reactions found, calculated (gas phase, electronic energies; reactants and products apart; from a machine-learned potential, ±0.5 kcal/mol)

From CNP1CCC1.[c-]1cccc[nH+]1
* CN(C1C=CC=CN1)P1CCC1, ΔE = -31 kcal/mol; Ea = 13 kcal/mol  (addition)

* * *

From C=C1CC(NS)S1
* C=C(S)C/C=N/S, ΔE = -1 kcal/mol; Ea = 33 kcal/mol
* CC(=S)C/C=[NH+]\[S-], ΔE = -1 kcal/mol; Ea = 34 kcal/mol
* CC(=S)C/C=N/S, ΔE = -4 kcal/mol; Ea = 38 kcal/mol

* * *

From CCO/C(=C/S)C(N)=O
* CCO/C(C=S)=C(\N)O, ΔE = +4 kcal/mol; Ea = 7 kcal/mol  ([1,5] hydrogen shift)

* * *

From CC1=C=CCPO1
* C=CC#CC.O=P, ΔE = +18 kcal/mol; Ea = 25 kcal/mol  (retro-[4+2] cycloaddition)
* C#CC(C)=O.C=P, ΔE = +28 kcal/mol; Ea = 48 kcal/mol  (retro-[4+2] cycloaddition)